Calculated reactions (gas phase, electronic energies; closed-shell steps only)

C/[CH:1]=[C:2](\C[CH3:3])C1=CCNC1>>C[CH2:1][C:2]1(C2=CCNC2)C[CH2:3]1
broken C3–H4; formed C1–H4, C2–C3
reaction energy 10 ± 1 kcal/mol; barrier 80 ± 2 kcal/mol

CC/C(C1=C[CH2:2]NC1)=[CH:1]\C>>CCC(=C1C=[CH:2]NC1)[CH2:1]C
broken C2–H3; formed C1–H3
reaction energy -4 ± 1 kcal/mol; barrier 83 ± 1 kcal/mol